Computed reactions, easiest found (gas phase, electronic energies; products apart; from a machine-learned potential)

reaction, barrier, reaction energy (kJ/mol)
FSCC1=CCC1>>C=CC(=C)CSF  152 ± 2  -37 ± 2
FSCC1=CCC1>>F.S=CC1=CCC1  210 ± 2  -25 ± 2
FSCC1=CCC1>>C=C1C=CC1.FS  257 ± 9  119 ± 2
O=C1OCC1Br>>C=CBr.O=C=O  183 ± 2  -66 ± 2
O=C1OCC1Br>>C=O.O=C=CBr  237 ± 2  163 ± 2
O=C1OCC1Br>>O=C1OC1CBr  237 ± 2  66 ± 2
O=C1OCC1Br>>O=C(Br)C1CO1  263 ± 2  72 ± 2
O=C1OCC1Br>>O=C=C(Br)CO  334 ± 2  77 ± 2
O=C1OCC1Br>>OC1=C(Br)CO1  391 ± 2  135 ± 2